OB(O)C1C=CCC1 with 6 partners: lowest calculated barriers found (gas phase, electronic energies; relative to separate molecules; closed-shell steps only; ±3 kJ/mol)

| partner | products | barrier (kJ/mol) | reaction energy (kJ/mol) |
|---|---|---|---|
| silane | OB(O)[C@@H]1CC[C@@H]([SiH3])C1 | 222 | -106 |
| phosphine | OB(O)[C@@H]1CC[C@@H](P)C1 | 183 | -94 |
| hydrogen bromide | OB(O)[C@@H]1CCC[C@H]1Br | 111 | -82 |
| ethanol | CCO[C@@H]1CCC[C@@H]1B(O)O | 221 | -72 |
| hydrazine | NN[C@@H]1CCC[C@H]1B(O)O | 232 | -110 |
| water | OB(O)[C@@H]1CCC[C@@H]1O | 203 | -62 |